Computed activation energies (gas phase, electronic energies; relative to separate molecules; machine-learned potential, ±0.6 kcal/mol)

product, barrier (kcal/mol)

# C=NCCCOCC
C=COCC.C=NC	54
C=C.C=NCCCO	73  (loss of ethylene)
C=CCN=C.CCO	73  (loss of ethanol)

# C#CC(=N)C=N.C=C1BP1
C=C(CC1=PB1)C(=N)C=N	15  (addition)